Calculated relative energies of isomers, kcal/mol (electronic energies, gas phase; best shapes found; from a machine-learned potential)

CC(=O)CC(=O)C(C)=O < CC(=O)C(=O)CCC=O < CC(=O)C(=O)/C=C/CO < CC(=O)C(=O)/C=C\CO < CC(=O)C(=O)CC1CO1 < CC(=O)/C(O)=C/C1CO1 < C=C(O)C(=O)CC1CO1
0.0, 4.9 ± 0.4, 17.7 ± 0.4, 18.0 ± 0.4, 29.5 ± 0.4, 29.6 ± 0.4, 33.5 ± 0.4

CC1=NS[C@@H]2CCS[C@H]12 < C#C/C(C)=N\SCCS < CC1=C2[SH+]CCC2S[N-]1 < C#CC(=C)NSCCS
0.0, 52.9 ± 0.6, 53.7 ± 0.6, 63.8 ± 0.6

CC(=O)CNC(=N)C(C)=O < CC(=O)C1=NOC(C)CN1 < C=CCNC(N=O)C(C)=O < C[C@@H]1CN=C2N(O1)[C@]2(C)O
0.0, 30.5 ± 0.7, 73.1 ± 0.7, 83.9 ± 0.7

CC/C(=N/O)OC < CONC1(O)CC1 < COC1(NO)CC1
0.0, 19.8 ± 0.5, 22.9 ± 0.5

CC[C@@H](N)[C@H]1C=CCS1 < CC/C(N)=C\C=C/CS < C=CCC(=S)C(N)CC
0.0, 12.1 ± 0.6, 17.2 ± 0.6

COC(=O)CC(=O)C(=O)Cc1ccco1 < COC(=O)CC(=O)C(C=O)c1ccco1 < COC1(O)CC(=O)/C(=C/c2ccco2)O1 < COC(=O)CC(=O)C(=O)/C=C\C=C/C=O < COC(=O)CC(=O)C(=O)C=C=C/C=C\O
0.0, 3.8 ± 0.6, 7.7 ± 0.6, 17.1 ± 0.7, 33.8 ± 0.6

CCC(=C=O)CC(=O)F < C=C=C(CC)OC(=O)F < CCC1=C(OC(=O)F)C1
0.0, 21.0 ± 0.6, 40.8 ± 0.6

CC1O[SiH2]CC1=O < C=C(O[SiH3])C(C)=O < CC(=O)C(=O)C[SiH3] < CC(=O)/C(O)=C/[SiH3] < C=C(O)C(=O)C[SiH3] < C=C1OC1(C)O[SiH3] < CC(=O)C1(O)C[SiH2]1
0.0, 17.8 ± 0.5, 31.7 ± 0.5, 34.2 ± 0.5, 36.2 ± 0.5, 48.1 ± 0.5, 52.7 ± 0.5

C#CC(=C)C(=O)C#C < C#CC1=C(C#C)OC1 < C1=CC=C=C2OCC=12
0.0, 21.1 ± 0.3, 36.7 ± 2.0

O=CC1(Cl)CCCO1 < C=CCC(O)(Cl)C=O < O=C/C(Cl)=C/CCO < O=CCC/C(Cl)=C\O < O=C/C(Cl)=C\CCO < O=CCCC1(Cl)CO1 < C=CCO/C(Cl)=C\O
0.0, 8.5 ± 0.6, 10.6 ± 0.6, 11.5 ± 0.6, 14.1 ± 0.6, 20.9 ± 0.6, 31.0 ± 0.6